Lowest calculated barriers found (electronic energies, gas phase; reactants and products apart; closed-shell steps only; from a machine-learned potential)

reaction, barrier, reaction energy (kJ/mol)
C#CN(NC)C(C)(O)CO >> C=C=NNC.CC(=O)CO  147 ± 3  -20 ± 3
C#CN(NC)C(C)(O)CO >> C=C=NC(C)(O)CO.C=N  167 ± 3  -74 ± 3
C#CN(NC)C(C)(O)CO >> C#CNNC.CC(=O)CO  206 ± 3  +52 ± 3
C#CN(NC)C(C)(O)CO >> CNN1[C]COCC1(C)O  232 ± 3  -11 ± 3
C#CN(NC)C(C)(O)CO >> C=C1OCC(C)(O)N1NC  240 ± 3  -154 ± 3
C/C(S)=C(/C)Cl.CSC1=CC1O >> CS[C@]1([C@](C)(Cl)C(C)=S)C[C@@H]1O  61 ± 4  -168 ± 4
FC1C/C1=C/Cl.S=C1COCS1 >> F[C@H]1C=C1[C@H](Cl)S[C@@H]1COCS1  157 ± 4  -23 ± 4
CCC1(C)SCC1=N >> C=C=N.CCC(C)=S  267 ± 3  +134 ± 2
CCC1(C)SCC1=N >> CC1(C)CSCC1=N  325 ± 2  -55 ± 2
CCC1(C)SCC1=N >> CC/C(C)=C(\N)C=S  335 ± 9  -1 ± 2
CCC1(C)SCC1=N >> CCC(C)(C#N)SC  358 ± 2  -45 ± 2
CCC1(C)SCC1=N >> CCC(C)SCC#N  366 ± 3  -37 ± 2